Calculated reactions and barriers (gas phase, electronic energies; relative to separate molecules)

C#CCC[C:1](N=[N+]=[N-])=[O:2].C[SH:3] → C#CCC[C:1](N=[N+]=[N-])([OH:2])[S:3]C (addition): broken S3-H4; formed C1-S3, O2-H4; barrier 1.66 ± 0.03 eV; energy change -0.05 ± 0.03 eV

C#CCCC(=O)[N:1]=[N+]=[N-:2].C[SH:3] → C#CCCC(=O)[N:1](N=[NH:2])[S:3]C (addition): broken S3-H4; formed N1-S3, N2-H4; barrier 1.90 ± 0.03 eV; energy change 0.03 ± 0.03 eV

C#CCCC(=O)N=[N+]=[N-:1].C[SH:2] → C#CCCC(=O)/N=N\[NH:1][S:2]C (addition): broken S2-H3; formed N1-S2, N1-H3; barrier 2.66 ± 0.03 eV; energy change 0.28 ± 0.03 eV

C#CCCC(=O)[N:1]=[N+]=[N-:2].[CH3:3][SH:4] → C#CCCC(=O)[N:1](/N=[N:2]\[CH3:3])[SH:4] (two become one): broken C3-S4; formed N1-S4, N2-C3; barrier 3.85 ± 0.09 eV; energy change 0.34 ± 0.03 eV

---

C[OH:3].c1csc(CC(N=[N+]=[N-:2])=[O:1])c1 → C[O:3]/[N:2]=N\N=C(\Cc1cccs1)[OH:1] (addition): broken O3-H4; formed O1-H4, N2-O3; barrier 1.53 ± 0.04 eV; energy change 0.92 ± 0.04 eV

---

CCC(N=[N+]=[N-:2])=[O:1].C[OH:3] → CC/C(=N/N=[N:2]\[O:3]C)[OH:1] (addition): broken O3-H4; formed O1-H4, N2-O3; barrier 1.54 ± 0.03 eV; energy change 0.96 ± 0.03 eV

CC[C:1](N=[N+]=[N-])=[O:2].O[CH3:3] → CC[C:1](N=[N+]=[N-])([OH:2])[CH2:3]O (addition): broken C3-H4; formed C1-C3, O2-H4; barrier 3.55 ± 0.03 eV; energy change -0.24 ± 0.03 eV

---

COc1ccc(C[C:1](N=[N+]=[N-])=[O:2])cc1.C[N:3]=[N+]=[N-:4] → COc1ccc(C[C:1]2(N=[N+]=[N-])[O:2][N:4]=N[N:3]2C)cc1 ([3+2] cycloaddition): formed C1-N3, O2-N4; barrier 1.16 ± 0.05 eV; energy change 0.45 ± 0.06 eV

COc1ccc(CC(=O)N=[N+]=[N-])[cH:1][cH:2]1.C[N:3]=[N+]=[N-:4] → COC1=CC=C(CC(=O)N=[N+]=[N-])[C@@H:1]2[C@H:2]1[N:4]=N[N:3]2C ([3+2] cycloaddition): formed C1-N3, C2-N4; barrier 1.46 ± 0.06 eV; energy change 0.22 ± 0.06 eV

---

C[N:3]=[N+]=[N-:4].[N-]=[N+]=N[C:1](Cc1ccc([N+](=O)[O-])cc1)=[O:2] → C[N:3]1N=[N:4][O:2][C:1]1(Cc1ccc([N+](=O)[O-])cc1)N=[N+]=[N-] ([3+2] cycloaddition): formed C1-N3, O2-N4; barrier 1.11 ± 0.06 eV; energy change 0.47 ± 0.06 eV

---

CC(=O)[N:1]=[N+]=[N-:2].CO[CH:4]=[CH2:3] → CO[CH:4]1[N:2]=N[N:1](C(C)=O)[CH2:3]1 ([3+2] cycloaddition): formed N1-C3, N2-C4; barrier 1.11 ± 0.03 eV; energy change -1.18 ± 0.03 eV

CO[CH:4]=[CH2:3].[N-]=[N+]=NC([CH3:1])=[O:2] → CO[CH:4]([O:2]C(N=[N+]=[N-])=[CH2:1])[CH3:3] (addition): broken C1-H5; formed O2-C4, H5-C3; barrier 1.62 ± 0.03 eV; energy change 0.07 ± 0.03 eV

CC(N=[N+:2]=[N-])=[O:1].CO[CH:4]=[CH2:3] → CO[CH:4]1[N+:2](=[N-])N=C(C)[O:1][CH2:3]1 ([4+2] cycloaddition): formed O1-C3, N2-C4; barrier 2.14 ± 0.03 eV; energy change 0.83 ± 0.03 eV

C=CO[CH3:3].CC(=O)N=[N+:1]=[N-:2] → C=CO[CH2:3][N+:1](/N=C(/C)[O-])=[NH:2] (addition): broken C3-H4; formed N1-C3, N2-H4; barrier 2.70 ± 0.03 eV; energy change 0.36 ± 0.03 eV

---

CO[CH:4]=[CH2:3].NC(=O)CC(=O)[N:1]=[N+]=[N-:2] → CO[CH:4]1[N:1](C(=O)CC(N)=O)N=[N:2][CH2:3]1 ([3+2] cycloaddition): formed N1-C4, N2-C3; barrier 1.05 ± 0.04 eV; energy change -1.22 ± 0.04 eV

CO[CH:4]=[CH2:3].[N-]=[N+:2]=NC(CC(N)=O)=[O:1] → CO[CH:4]1[N+:2](=[N-])N=C(CC(N)=O)[O:1][CH2:3]1 ([4+2] cycloaddition): formed O1-C3, N2-C4; barrier 2.39 ± 0.04 eV; energy change 0.93 ± 0.04 eV

---

C[C:1](N=[N+]=[N-])=[O:2].C[NH2:3] → C[C:1](N=[N+]=[N-])([OH:2])[NH:3]C (addition): broken N3-H4; formed C1-N3, O2-H4; barrier 1.39 ± 0.02 eV; energy change -0.10 ± 0.02 eV

---

C[BH2:2].O=C(CCF)N=[N+]=[N-:1] → C[BH:2][NH:1]/N=N/C(=O)CCF (addition): broken B2-H3; formed N1-B2, N1-H3; barrier 0.81 ± 0.03 eV; energy change -1.95 ± 0.03 eV

C[BH2:3].O=C(CCF)N=[N+:1]=[N-:2] → C/[BH-:3]=[N:2]\[NH+:1]=N/C(=O)CCF (addition): broken B3-H4; formed N1-H4, N2-B3; barrier 1.62 ± 0.03 eV; energy change -0.71 ± 0.03 eV

---

CC(=O)[N:1]=[N+]=[N-:2].C[P:4](C)(C)=[CH2:3] → CC(=O)[N:1]1N=[N:2][CH2:3][P:4]1(C)(C)C ([3+2] cycloaddition): formed N1-P4, N2-C3; barrier 0.17 ± 0.03 eV; energy change -1.31 ± 0.03 eV

CC(=O)N=[N+:1]=[N-].CP(C)(C)=[CH2:2] → C/C([O-])=N/[N+:1](=[N-])[CH2:2][P+](C)(C)C (addition): formed N1-C2; barrier 0.58 ± 0.03 eV; energy change 0.53 ± 0.03 eV

---

COCCC(=O)N=[N+]=[N-:1].CP(C)(C)=[CH2:2] → COCC/C([O-])=N/N=[N:1]\[CH2:2][P+](C)(C)C (addition): formed N1-C2; barrier 0.24 ± 0.04 eV; energy change -0.78 ± 0.04 eV

---

O[N+](=[O:3])[O-:4].[N-]=[N+]=NC(=O)C[c:1]1occ[cH:2]1 → [N-]=[N+]=NC(=O)C[C@:1]12OC=C[C@H:2]1[O:4]N(O)[O:3]2 ([3+2] cycloaddition): formed C1-O3, C2-O4; barrier 1.48 ± 0.05 eV; energy change 0.03 ± 0.05 eV

O=[N+:4]([O-])[OH:3].[N-]=[N+]=N[C:1](Cc1ccco1)=[O:2] → [N-]=[N+]=N[C:1](Cc1ccco1)([O:2][N+:4](=O)[O-])[OH:3] (two become one): broken O3-N4; formed C1-O3, O2-N4; barrier 2.12 ± 0.05 eV; energy change 0.06 ± 0.05 eV